Calculated reactions, lowest barriers found (gas phase, no zero-point energy; ±2 kJ/mol)

{
  "reactant": "O=C1OC2=C1NC2",
  "reactions_kj_mol": [
    {
      "product": "O=C=C1NCC1=O",
      "reaction_energy": -224,
      "barrier": 10,
      "type": "ring opening"
    },
    {
      "product": "C=C1OC(=O)C1=N",
      "reaction_energy": -291,
      "barrier": 128,
      "type": "ring opening"
    },
    {
      "product": "O=C([O-])C1=C2C[NH+]21",
      "reaction_energy": 81,
      "barrier": 136,
      "type": "[1,4] shift of a group"
    }
  ]
}